[R]N1C(=O)CC(=O)NC1=O: calculated barriers against R (gas phase, no zero-point energy; closed-shell steps only; lowest routes found; ±0.8 kcal/mol)

R = methylsulfinyl: CS(=O)N1C(=O)CC(=O)NC1=O → CS(=O)n1c(O)cc(=O)[nH]c1=O

| R | barrier (kcal/mol) | reaction energy (kcal/mol) |
|---|---|---|
| methylsulfinyl | 38.2 | 2.8 |
| acetyl | 48.7 | 2.1 |
| formyl | 53.6 | -1.7 |
| methoxycarbonyl | 53.7 | 5.6 |
| carboxy | 54.6 | 6.0 |
| cyclopropyl | 63.2 | 9.8 |
| methoxymethyl | 63.4 | 8.9 |
| methylthio | 63.5 | 5.7 |
| difluoromethyl | 64.4 | 7.9 |
| bromo | 64.7 | 10.9 |
| fluoro | 65.0 | 11.0 |
| chloro | 65.0 | 10.4 |
| chloromethyl | 65.2 | 9.8 |
| acetamido | 65.3 | 6.8 |
| dihydroxyboryl | 66.1 | 4.7 |
| cyano | 66.9 | 8.1 |
| hydroxy | 67.7 | 7.7 |